Calculated reactions and barriers (gas phase, no zero-point energy; ±0.4 kcal/mol)

reactant: C(#[N:1])[O:2][SiH:3]1CN1
product: C(=[N:1][SiH:3]1CN1)=[O:2]
bonds: broken O2–Si3; formed N1–Si3
barrier: 33.5 kcal/mol
reaction energy: -23.8 kcal/mol

reactant: N#CO[SiH:1]1N[CH2:2]1
product: N#CO/[SiH:1]=[NH+]\[CH2-:2]
bonds: broken Si1–C2
barrier: 34.5 kcal/mol
reaction energy: 11.4 kcal/mol

reactant: N#[C:1][O:2][SiH:3]1N[CH2:4]1
product: N#[C:1][CH2:4]N[SiH:3]=[O:2]
bonds: broken C1–O2, Si3–C4; formed C1–C4
barrier: 59.1 kcal/mol
reaction energy: -30.2 kcal/mol